Easiest reactions found, calculated (electronic energies, gas phase; products apart; closed-shell steps only; machine-learned potential)

Start: O=C(Cl)C#COC1CC1
- C1=CC1.O=C=CC(=O)Cl: barrier 40.6 ± 0.6 kcal/mol; ΔE = 3.6 ± 0.6 kcal/mol
- O=C(Cl)[C@H]1[C]O[C@@H]2C[C@@H]21: barrier 58.8 ± 0.7 kcal/mol; ΔE = 0.8 ± 0.6 kcal/mol
- O=C=C(C(=O)Cl)C1CC1: barrier 59.7 ± 0.6 kcal/mol; ΔE = -49.3 ± 0.6 kcal/mol  ([1,3] shift of a group)
- O=C(Cl)/C=C1/O[C@H]2C[C@@H]12: barrier 78.6 ± 0.6 kcal/mol; ΔE = -25.6 ± 0.6 kcal/mol

* * *

Start: COC(C)(C)C#CP(C)C
- C=O.CC(C)=C=CP(C)C: barrier 47.3 ± 0.7 kcal/mol; ΔE = 12.0 ± 0.7 kcal/mol  (loss of formaldehyde)
- C=O.CP(C)C1=CC1(C)C: barrier 73.8 ± 0.7 kcal/mol; ΔE = 30.4 ± 0.7 kcal/mol  (loss of formaldehyde)
- C#CC(C)(C)OC.C=PC: barrier 93.2 ± 0.7 kcal/mol; ΔE = 37.2 ± 0.7 kcal/mol

* * *

Start: C=C=NC(N)(C#CCl)/N=N\C
- C/N=N\C(N)=C=C(Cl)CC#N: barrier 19.3 ± 0.8 kcal/mol; ΔE = -43.9 ± 0.8 kcal/mol  ([3,3] sigmatropic shift)
- C/N=N\C(=N)C#CCl.CC#N: barrier 22.3 ± 0.8 kcal/mol; ΔE = -16.9 ± 0.8 kcal/mol

* * *

Start: O=C=COC#CC(O)O
- C#COC(=C=O)C(O)O: barrier 37.0 ± 0.4 kcal/mol; ΔE = -2.3 ± 0.4 kcal/mol  ([3,3] sigmatropic shift)
- O.O=C=COC#CC=O: barrier 47.0 ± 0.4 kcal/mol; ΔE = 7.7 ± 0.4 kcal/mol  (loss of water)
- O=C=COC(O)=C=CO: barrier 50.7 ± 0.4 kcal/mol; ΔE = -14.6 ± 0.4 kcal/mol  ([1,3] shift of a group)
- C#COC=C=O.O=CO: barrier 61.0 ± 0.4 kcal/mol; ΔE = -0.8 ± 0.4 kcal/mol  (loss of formic acid)

* * *

Start: NCCC#CON
- C=C=CON.C=N: barrier 48.4 ± 0.5 kcal/mol; ΔE = 16.3 ± 0.5 kcal/mol

* * *

Start: C[C@]1(O)C[C@H](CCl)[C@@H]1F
- C=C1C[C@](C)(O)[C@H]1F.Cl: barrier 62.9 ± 0.6 kcal/mol; ΔE = 17.8 ± 0.6 kcal/mol  (loss of hydrogen chloride)
- CC1=C(F)C(CCl)C1.O: barrier 75.7 ± 0.6 kcal/mol; ΔE = 15.3 ± 0.6 kcal/mol  (loss of water)
- CC1=C[C@H](CCl)[C@@H]1F.O: barrier 76.0 ± 0.6 kcal/mol; ΔE = 16.5 ± 0.6 kcal/mol  (loss of water)
- C=C1C[C@H](CCl)[C@@H]1F.O: barrier 76.6 ± 0.6 kcal/mol; ΔE = 17.0 ± 0.6 kcal/mol  (loss of water)
- CC(=O)CC(CF)CCl: barrier 81.1 ± 0.6 kcal/mol; ΔE = -16.2 ± 0.6 kcal/mol